Calculated relative energies of isomers, kcal/mol (gas phase, electronic energies; best shapes found; from a machine-learned potential, ±0.7 kcal/mol)

| isomer | energy |
|---|---|
| COC[Si](C)(N)C(=O)CS | 0.0 |
| COC[Si@](C)(N)[C@]1(O)CS1 | 1.5 |
| COC[Si](C)(N)/C(O)=C\S | 2.8 |
| COC[Si@]1(C)N[C@]1(O)CS | 32.8 |